Calculated start, saddle point and product (electronic energies, gas phase; ±2 kJ/mol)

Nc1ccoc1C=O → N=C1C=CO/C1=C/O ([1,5] hydrogen shift)

Start (Å)
N -1.537 -0.733 0.588
C -0.552 0.069 0.127
C -0.620 1.447 -0.238
C 0.636 1.784 -0.637
O 1.490 0.753 -0.559
C 0.757 -0.316 -0.084
C 1.358 -1.589 0.123
O 0.716 -2.548 0.545
H -1.307 -1.689 0.799
H -2.464 -0.387 0.722
H -1.479 2.095 -0.209
H 1.046 2.712 -0.994
H 2.430 -1.676 -0.112

Saddle point (Å), 64 kJ/mol above the start
N -0.968 0.276 1.404
C -0.309 0.487 0.289
C -0.052 1.611 -0.578
C 0.717 1.124 -1.582
O 0.998 -0.193 -1.478
C 0.366 -0.604 -0.319
C 0.351 -1.859 0.221
O -0.303 -2.053 1.323
H -0.760 -1.005 1.607
H -1.441 1.062 1.822
H -0.388 2.626 -0.470
H 1.138 1.614 -2.442
H 0.861 -2.705 -0.230

Product (Å), 51 kJ/mol from the start
N -1.010 0.397 1.422
C -0.340 0.525 0.321
C -0.056 1.632 -0.579
C 0.708 1.126 -1.567
O 0.981 -0.198 -1.449
C 0.342 -0.598 -0.284
C 0.363 -1.855 0.199
O -0.276 -2.163 1.325
H -0.707 -1.332 1.659
H -1.431 1.269 1.720
H -0.384 2.652 -0.485
H 1.137 1.599 -2.434
H 0.884 -2.669 -0.280

Bond lengths, start to saddle to product (Å; atoms in order): N1–H9 1.01, 1.31, 1.77; O8–H9 2.21, 1.18, 0.99


CCSC(Cl)=C=N → C=C.N=CC(=S)Cl (loss of ethylene)

Start (Å)
C -1.171 -1.093 1.037
C -0.590 0.290 1.263
S 1.192 0.415 0.940
C 1.280 0.018 -0.752
Cl 1.517 -1.620 -1.302
C 1.247 0.978 -1.654
N 1.070 1.862 -2.479
H -2.230 -1.097 1.294
H -1.073 -1.390 -0.004
H -0.661 -1.833 1.652
H -1.093 1.040 0.654
H -0.678 0.595 2.307
H 1.901 2.357 -2.793

Saddle point (Å), 195 kJ/mol above the start
C -1.418 -0.220 0.325
C -0.840 0.179 1.539
S 1.267 0.930 1.164
C 1.640 -0.065 -0.095
Cl 2.345 -1.651 0.147
C 0.777 0.020 -1.213
N 0.662 0.271 -2.432
H -2.072 0.469 -0.193
H -0.343 -0.212 -0.614
H -1.622 -1.271 0.170
H -1.114 1.138 1.953
H -0.563 -0.580 2.257
H 1.554 0.539 -2.848

Product (Å), 40 kJ/mol from the start
C -1.454 -1.163 0.406
C -1.083 -0.718 1.604
S 1.695 1.864 1.167
C 1.539 0.851 -0.073
Cl 2.368 -0.670 -0.149
C 0.667 1.140 -1.243
N 0.454 0.385 -2.241
H -2.155 -0.618 -0.209
H 0.178 2.107 -1.184
H -1.064 -2.087 0.006
H -1.472 0.208 2.007
H -0.378 -1.263 2.217
H 0.978 -0.487 -2.148

Bond lengths, start to saddle to product (Å; atoms in order): C1–H9 1.09, 1.43, 3.99; C2–S3 1.82, 2.27, 3.82; C6–H9 3.70, 1.29, 1.09


C=N[C@@H](C)C(=O)[C@H](C)C=O → CC1=COCNC(C)C1=O

Start (Å)
C 1.220 -1.265 -1.962
N 0.937 -1.262 -0.726
C -0.469 -1.113 -0.383
C -0.976 -2.395 0.259
C -0.675 0.075 0.555
O -1.664 0.152 1.245
C 0.374 1.176 0.568
C 0.161 2.169 1.703
C 0.408 1.906 -0.755
O -0.223 1.604 -1.738
H 0.467 -1.137 -2.743
H 2.253 -1.392 -2.265
H -1.069 -0.874 -1.272
H -0.354 -2.659 1.112
H -0.936 -3.209 -0.464
H -2.000 -2.261 0.596
H 1.356 0.699 0.659
H 0.915 2.955 1.667
H -0.826 2.621 1.637
H 0.232 1.667 2.664
H 1.072 2.789 -0.764

Saddle point (Å), 133 kJ/mol above the start
C 1.178 -1.389 1.417
N 0.368 -1.240 0.431
C 0.859 -0.538 -0.764
C 0.820 -1.412 -1.998
C -0.111 0.651 -0.873
O -0.378 1.160 -1.938
C -0.813 0.935 0.404
C -2.190 1.536 0.274
C -0.053 1.255 1.578
O 1.145 1.009 1.779
H 0.794 -1.747 2.363
H 2.239 -1.212 1.309
H 1.861 -0.150 -0.568
H -0.178 -1.821 -2.143
H 1.071 -0.812 -2.870
H 1.528 -2.234 -1.911
H -0.621 -0.559 0.671
H -2.619 1.724 1.257
H -2.154 2.478 -0.275
H -2.863 0.873 -0.269
H -0.654 1.690 2.395

Product (Å), -21 kJ/mol from the start
C 1.082 -1.070 1.580
N 0.506 -1.480 0.361
C 0.761 -0.591 -0.771
C 0.890 -1.358 -2.071
C -0.347 0.457 -0.847
O -0.877 0.734 -1.907
C -0.808 1.102 0.402
C -2.006 1.998 0.258
C -0.192 1.011 1.598
O 0.926 0.339 1.937
H 0.664 -1.663 2.392
H 2.163 -1.181 1.554
H 1.695 -0.062 -0.554
H -0.022 -1.916 -2.273
H 1.053 -0.678 -2.903
H 1.720 -2.058 -1.999
H -0.480 -1.676 0.458
H -2.274 2.445 1.214
H -1.802 2.790 -0.459
H -2.862 1.444 -0.123
H -0.565 1.609 2.423

Changing bonds at start, saddle and product (Å; atoms numbered as listed): C7–H17 1.10, 1.53, 2.80; C1–O10 3.22, 2.43, 1.46; N2–H17 2.44, 1.23, 1.01